Computed barriers for different R in [R]C1CN1 with N,N-dimethylvinylamine (addition) (gas phase, no zero-point energy; relative to separate molecules; closed-shell steps only; lowest routes found; ±3 kJ/mol)

R = 2-thienyl: C=CN(C)C.c1csc(C2CN2)c1 → CN(C)CCN1CC1c1cccs1

barrier, reaction energy (kJ/mol)
- allyl  243  -59
- ethynyl  288  -58
- 2-thienyl  293  -63
- carboxymethyl  304  -57
- trifluoromethoxy  329  -60
- methylthio  340  -59
- methoxycarbonyl  343  -48
- hydroxymethyl  354  -58
- cyclopropyl  354  -62